Partners for O=C(O)C[SiH3]: lowest computed barriers found (electronic energies, gas phase; relative to separate molecules; ±0.7 kcal/mol)

| partner | products | barrier (kcal/mol) | reaction energy (kcal/mol) |
|---|---|---|---|
| formaldehyde oxide | OC1(C[SiH3])OCOO1 | 0.4 | -41.0 |
| ozone | O=C(O)C[SiH2]OOO | 16.2 | -78.6 |
| pyrrole | O=C(C[SiH3])OC1CC=CN1 | 32.1 | +5.3 |
| 2-methoxybutadiene | C/C=C(\C[SiH2]CC(=O)O)OC | 32.5 | -29.9 |
| imidazole | O=C(O)C[SiH2]C1C=NCN1 | 38.0 | +0.6 |